Calculated reactions, lowest barriers found (electronic energies, gas phase; reactants and products apart; closed-shell steps only)

{
  "reactant": "C=C=C(F)NS",
  "reactions_kj_mol": [
    {
      "product": "C=C/C(F)=[NH+]\\[S-]",
      "barrier": 74,
      "reaction_energy": -88,
      "error": 2,
      "type": "[1,4] hydrogen shift"
    },
    {
      "product": "C#CC(=N)F.S",
      "barrier": 188,
      "reaction_energy": -8,
      "error": 9,
      "type": "loss of hydrogen sulfide"
    },
    {
      "product": "C=C/C(F)=N/S",
      "barrier": 193,
      "reaction_energy": -136,
      "error": 2,
      "type": "[1,3] hydrogen shift"
    },
    {
      "product": "C=C=C=NS.F",
      "barrier": 233,
      "reaction_energy": 48,
      "error": 2,
      "type": "loss of hydrogen fluoride"
    }
  ]
}

{
  "reactant": "O=N[C@]12CC[C@@]1(Br)C2",
  "reactions_kj_mol": [
    {
      "product": "O/N=C1\\CC=C(Br)C1",
      "barrier": 136,
      "reaction_energy": -189,
      "error": 2
    }
  ]
}

{
  "reactant": "COCC1NCNO1",
  "reactions_kj_mol": [
    {
      "product": "C=NOC(N)COC",
      "barrier": 284,
      "reaction_energy": -1,
      "error": 2
    },
    {
      "product": "COC/C=N/CNO",
      "barrier": 292,
      "reaction_energy": 45,
      "error": 2
    },
    {
      "product": "COC/C=N\\CNO",
      "barrier": 301,
      "reaction_energy": 50,
      "error": 2
    },
    {
      "product": "CO/C=C/ONCN",
      "barrier": 347,
      "reaction_energy": 71,
      "error": 2
    }
  ]
}

{
  "reactant": "C/N=C/N(C#N)C(=N)Cl",
  "reactions_kj_mol": [
    {
      "product": "CN/C=N/C#N.N#CCl",
      "barrier": 106,
      "reaction_energy": 32,
      "error": 3
    },
    {
      "product": "C/N=C/N=C=N.N#CCl",
      "barrier": 210,
      "reaction_energy": 99,
      "error": 3
    },
    {
      "product": "C/N=C/n1[c-][nH+]nc1Cl",
      "barrier": 300,
      "reaction_energy": 82,
      "error": 3
    }
  ]
}

{
  "reactant": "CCC1N=CP(C)C1=C=O",
  "reactions_kj_mol": [
    {
      "product": "C.CCC1=NC=PC1=C=O",
      "barrier": 276,
      "reaction_energy": 6,
      "error": 3,
      "type": "loss of methane"
    },
    {
      "product": "C/C=C/N=C\\P(C)C#CO",
      "barrier": 284,
      "reaction_energy": 212,
      "error": 3
    },
    {
      "product": "CCC1=NC=P(C)=C1C=O",
      "barrier": 289,
      "reaction_energy": -19,
      "error": 3,
      "type": "[1,6] hydrogen shift"
    },
    {
      "product": "C=P/C=N\\C(C#CO)CC",
      "barrier": 289,
      "reaction_energy": 270,
      "error": 3
    },
    {
      "product": "C=P/C=N\\C(C=C=O)CC",
      "barrier": 295,
      "reaction_energy": 137,
      "error": 3
    },
    {
      "product": "CP1C=N[C@H]2CCC(=O)[C@@H]21",
      "barrier": 296,
      "reaction_energy": -28,
      "error": 3
    },
    {
      "product": "CCC1=NC=P(C)=C1.[C-]#[O+]",
      "barrier": 297,
      "reaction_energy": -7,
      "error": 9,
      "type": "loss of carbon monoxide"
    }
  ]
}

{
  "reactant": "C/C=C(/C)C(Br)C(C)C",
  "reactions_kj_mol": [
    {
      "product": "Br.C=C/C(C)=C\\C(C)C",
      "barrier": 194,
      "reaction_energy": 84,
      "error": 3,
      "type": "loss of hydrogen bromide"
    },
    {
      "product": "CC(C)C1(Br)[C@H](C)[C@H]1C",
      "barrier": 339,
      "reaction_energy": 34,
      "error": 3
    }
  ]
}

{
  "reactant": "CNCCNC#CO",
  "reactions_kj_mol": [
    {
      "product": "CN[C@H]1CN[C][C@H]1O",
      "barrier": 173,
      "reaction_energy": -64,
      "error": 3
    },
    {
      "product": "CN1CCN[C]C1O",
      "barrier": 186,
      "reaction_energy": -62,
      "error": 3
    }
  ]
}

{
  "reactant": "C=C(/C=N\\C)CF",
  "reactions_kj_mol": [
    {
      "product": "C=[NH+][CH-]C(=C)CF",
      "barrier": 282,
      "reaction_energy": 87,
      "error": 2,
      "type": "[1,2] hydrogen shift"
    }
  ]
}

{
  "reactant": "C=C1C(S)=C(O)CN1C",
  "reactions_kj_mol": [
    {
      "product": "C=C1C(S)C(=O)CN1C",
      "barrier": 281,
      "reaction_energy": -7,
      "error": 3
    },
    {
      "product": "C=CN(C)CC(O)=C=S",
      "barrier": 333,
      "reaction_energy": 150,
      "error": 3
    },
    {
      "product": "CC1=C(S)C(=O)CN1C",
      "barrier": 372,
      "reaction_energy": -61,
      "error": 3,
      "type": "[1,5] hydrogen shift"
    }
  ]
}

{
  "reactant": "Cc1oo[nH]oc1S.N/C(S)=C/CF",
  "reactions_kj_mol": [
    {
      "product": "C[C@]1([C@@H](CF)[C@@H](N)S)OONOC1=S",
      "barrier": 132,
      "reaction_energy": -121,
      "error": 4,
      "type": "addition"
    },
    {
      "product": "C[C@]1([C@H](CF)C(=N)S)OONO[C@@H]1S",
      "barrier": 150,
      "reaction_energy": -98,
      "error": 4,
      "type": "addition"
    },
    {
      "product": "C=C1OONO[C@]1(S)[C@@H](CF)[C@@H](N)S",
      "barrier": 192,
      "reaction_energy": -66,
      "error": 9,
      "type": "addition"
    }
  ]
}

{
  "reactant": "C1=C(C2=CN2)C1.S[C-]1C2O[S+]12",
  "reactions_kj_mol": [
    {
      "product": "S=C1SOC1C1(C2=CN2)CC1",
      "barrier": 22,
      "reaction_energy": -262,
      "error": 3
    },
    {
      "product": "S=C1SO[C@H]1[C@@H]1N[C@H]1C1=CC1",
      "barrier": 40,
      "reaction_energy": -307,
      "error": 4
    },
    {
      "product": "S[C@]1([C@H]2N=C2C2=CC2)COS1",
      "barrier": 52,
      "reaction_energy": -227,
      "error": 3
    }
  ]
}

{
  "reactant": "C=C(CO)CP.CO/C=N/S",
  "reactions_kj_mol": [
    {
      "product": "CO[C@H](N=S)[C@@](C)(CO)CP",
      "barrier": 130,
      "reaction_energy": -8,
      "error": 9,
      "type": "addition"
    },
    {
      "product": "CO/C=N/SC(C)(CO)CP",
      "barrier": 132,
      "reaction_energy": -119,
      "error": 3,
      "type": "addition"
    },
    {
      "product": "CC(CO)(CP)CO/C=N/S",
      "barrier": 358,
      "reaction_energy": -107,
      "error": 3,
      "type": "addition"
    }
  ]
}